Calculated relative energies of isomers, kcal/mol (gas phase, no zero-point energy; best shapes found; machine-learned potential, ±0.6 kcal/mol)

| isomer | energy |
|---|---|
| CC(C)=C(C)CCCCl | 0.0 |
| CC/C=C(/C)CCCCl | 1.0 |
| C=C(CCC)CCCCl | 2.3 |
| C[C@@H]1C[C@]1(C)CCCCl | 7.1 |